Lowest calculated barriers found (gas phase, no zero-point energy; products apart; closed-shell steps only)

C=N[C@@](C)(C(=C)N)[C@H](C)ON

| product | reaction energy (kcal/mol) | barrier (kcal/mol) |
|---|---|---|
| C=C1NCN[C@]1(C)[C@H](C)ON | -10.6 ± 0.8 | 58.3 ± 0.8 |
| C[C@H](ON)[C@@]1(C)NCCC1=N | -17.3 ± 0.8 | 60.2 ± 2.1 |
| C=N[C@@](C)(C(C)=N)[C@H](C)ON | -1.3 ± 0.8 | 67.7 ± 0.8 |
| C/N=C(\C)C(C)ON.C=C=N | 27.0 ± 0.8 | 68.6 ± 0.8 |
| C#CN.C/N=C(\C)C(C)ON | 41.1 ± 0.8 | 75.0 ± 0.8 |

CCN1CCN(C)CS1

| product | reaction energy (kcal/mol) | barrier (kcal/mol) |
|---|---|---|
| CC/N=C/CN(C)CS | 2.3 ± 0.6 | 63.7 ± 2.1 |